Calculated barriers (gas phase, electronic energies; relative to separate molecules; from a machine-learned potential, ±2 kJ/mol)

Reactions of C1CS1.CS
- CSCCS: barrier 209 kJ/mol

---

Reactions of CS.NC(=O)C1CS1
- CS[C@](N)(O)[C@@H]1CS1: barrier 157 kJ/mol
- CSC(=O)C1CS1.N: barrier 170 kJ/mol

---

Reactions of C=CC1CS1.CS
- CS[C@H](C)[C@@H]1CS1: barrier 175 kJ/mol
- CS[C@H](C)[C@H]1CS1: barrier 180 kJ/mol
- CSCCC1CS1: barrier 201 kJ/mol